Isomers by computed energy, kcal/mol (gas phase, no zero-point energy; best shapes found; ±0.6 kcal/mol)

N#CCCSC=S  0.0
C=CC(=N)SC=S  17.0
N=C=CCSC=S  23.8

C[C@@]12CN1[C@](C)(Br)CO2  0.0
C#CCNC(C)(Br)CO  15.0
C=C1CN1C(C)(Br)CO  20.5

C=C(C)C1=NCC1=O  0.0
C=NC(=C=O)C(=C)C  8.2
C#[N+]/C(=C/[O-])C(=C)C  25.3

CC(=O)[C@H]1CC[C@@H](CF)C1  0.0
OC/C=C1\CCC(CF)C1  17.5
FC[C@@H]1CC[C@H]([C@H]2CO2)C1  29.1

CC(O)(CF)NCN=O  0.0
CNC(C)(CF)ON=O  10.2
CC1(CF)NCN(O)O1  10.5
C=C(CF)NCN(O)O  27.2

ClC1CCCC1  0.0
C=CCCCCl  17.2
ClCC1CCC1  20.7

Cn1cc(O)c(F)c1  0.0
CN1C=C(F)C(=O)C1  2.0
C=N/C=C(/F)C(=C)O  15.8
C[N+]1=CC(F)C([O-])=C1  24.1
C/N=C\C1(F)CC1=O  45.6
C/N=C/C(F)=C1\CO1  49.2

CC1(C)CCC(F)N1  0.0
C[C@@H]1[C@H](F)NC1(C)C  18.5
C=CC(F)NC(C)C  20.6
CC(C)N/C=C/CF  22.4
CC(C)NC/C=C/F  29.3

C=C1CC(=O)CC(=O)N1  0.0
CC1=CC(=O)CC(O)=N1  2.3
CC1=NC(=O)CC(=O)C1  6.2
CC1=NC(O)=CC(=O)C1  6.3
CC1=NC(=O)CC(O)=C1  9.1

C/C=C1/NC(F)=C(F)[SiH2]1  0.0
CCC1=NC(F)=C(F)[SiH2]1  0.8
CC/C(=N/C#CF)[SiH2]F  4.1
FC1=NC2(CC2)[SiH2]C1F  4.2